Calculated reaction energies (gas phase, electronic energies; products apart, ions in contact; closed-shell steps only; machine-learned potential, ±2 kJ/mol)

**CC/C(C)=C\CCl**
1. C=C/C(C)=C\C.Cl; ΔE = 61 kJ/mol
2. C=CC(=C)CC.Cl; ΔE = 67 kJ/mol
3. CC1=CCCC1.Cl; ΔE = 2 kJ/mol
4. C.C=C(C)/C=C/Cl; ΔE = 72 kJ/mol
5. CC1(CCCl)CC1; ΔE = 27 kJ/mol

**C[SiH2]C1(O)CSC1=C=C=O**
1. C[SiH2]OC1=C(C=C=O)SC1; ΔE = -130 kJ/mol
2. C/[SiH]=C(\O)CSC#CC=O; ΔE = 135 kJ/mol
3. C[SiH2]C1=CSC1=C=C=O.O; ΔE = 69 kJ/mol
4. C[SiH2]C(=O)C(=C=C=O)SC; ΔE = -7 kJ/mol

**C/C=C(/N)C(C)(C)CC**
1. CCC(=N)C(C)(C)CC; ΔE = -34 kJ/mol

**C=CC(CC)=C1COC1**
1. CCC1=CCC12COC2; ΔE = 33 kJ/mol
2. C/C=C(\CC)C1=COC1; ΔE = -3 kJ/mol
3. CCC1(C2=COC2)CC1; ΔE = 44 kJ/mol

**N=C=C1OCSC(N)O1**
1. N=CSCOC(=O)C=N; ΔE = -145 kJ/mol
2. N[C@H]1O[C@]2(C=N2)OCS1; ΔE = 9 kJ/mol

**C/C=N/C=C=C=O**
1. C=CNC=C=C=O; ΔE = -25 kJ/mol
2. C=C=C=O.CC#N; ΔE = 30 kJ/mol

**CNP(Br)CC(C)Br**
1. C/[NH+]=P/CC(C)Br.[Br-]; ΔE = 138 kJ/mol
2. Br.C/C=C/P(Br)NC; ΔE = 88 kJ/mol
3. Br.CN/P=C\C(C)Br; ΔE = 173 kJ/mol
4. Br.C=CCP(Br)NC; ΔE = 95 kJ/mol
5. CNP(Br)C(C)CBr; ΔE = 9 kJ/mol
6. CNP(Br)CCCBr; ΔE = 6 kJ/mol
7. C/N=P\Br.CC(C)Br; ΔE = 123 kJ/mol

**CC[C@H]1CC[C@H](C)C1=O**
1. C/C=C/CCC(C)C=O; ΔE = 98 kJ/mol
2. CCC1=C(O)C(C)CC1; ΔE = 45 kJ/mol
3. CCCCCC(C)=C=O; ΔE = 106 kJ/mol
4. CCCCC(=C=O)CC; ΔE = 105 kJ/mol
5. CC/C=C/CC(C)C=O; ΔE = 100 kJ/mol
6. C=CC(CC)/C(O)=C/C; ΔE = 125 kJ/mol